Isomers by computed energy, kcal/mol (gas phase, no zero-point energy; best shapes found; machine-learned potential, ±0.5 kcal/mol)

O/N=C\C(F)(F)F  0.0
[O-]/[NH+]=C\C(F)(F)F  10.9
O=NCC(F)(F)F  11.1
ON[C]C(F)(F)F  36.7

C=CC(=O)C(C)CC  0.0
C=C[C@]1(O)C[C@@H]1CC  21.2
C=C=C(O)C(C)CC  24.8